Calculated reactions (gas phase, no zero-point energy; relative to separate molecules; closed-shell steps only; machine-learned potential)

C/[CH:1]=C1\NC[CH2:2][O:3][C:4]1(C)C → C[CH2:1]C(NC[CH:2]=[O:3])=[C:4](C)C (rearrangement): broken C2–H5, O3–C4; formed C1–H5; ΔE = 4.6 ± 0.7 kcal/mol, activation energy 62.8 ± 0.7 kcal/mol

C/C=C1\NCC[O:1][C:2]1(C)[CH3:3] → C/C=C(\NCC[OH:1])[C:2](C)=[CH2:3] (rearrangement): broken O1–C2, C3–H4; formed O1–H4; ΔE = 12.2 ± 0.7 kcal/mol, activation energy 68.4 ± 0.7 kcal/mol

C/C=C1/C(C)(C)O[CH2:3][CH2:2][NH:1]1 → C/C=C(/C(C)(C)O[CH:3]=[CH2:2])[NH2:1] (rearrangement): broken N1–C2, C3–H4; formed N1–H4; ΔE = 10.3 ± 0.7 kcal/mol, activation energy 91.3 ± 0.7 kcal/mol

C/C=C1\NC[CH2:1][O:2]C1(C)C → C/C=C1\NC[CH-:1][OH+:2]C1(C)C ([1,2] hydrogen shift): broken C1–H3; formed O2–H3; ΔE = 81.5 ± 0.7 kcal/mol, activation energy 95.5 ± 0.7 kcal/mol

C/C=C1/C(C)([CH3:3])OC[CH2:2][NH:1]1 → C/C=C(/C1(C)OC[CH2:2][CH2:3]1)[NH2:1] (rearrangement): broken N1–C2, C3–H4; formed N1–H4, C2–C3; ΔE = -5.2 ± 0.7 kcal/mol, activation energy 109.3 ± 2.1 kcal/mol

COC(=O)/C=C/[OH:1].c1c[cH:2][cH:3][nH]1 → COC(=O)/C=C/[O:1][CH:3]1NC=C[CH2:2]1 (addition): broken O1–H4; formed O1–C3, H4–C2; ΔE = 3.6 ± 0.8 kcal/mol, activation energy 38.4 ± 0.8 kcal/mol

COC(=O)/C=C/[OH:1].c1c[cH:2][cH:3][nH]1 → COC(=O)/C=C/[O:1][CH:2]1C=CN[CH2:3]1 (addition): broken O1–H4; formed O1–C2, H4–C3; ΔE = 8.3 ± 0.8 kcal/mol, activation energy 47.7 ± 0.8 kcal/mol

O=C(/C=C/O)O[CH3:1].c1c[cH:3][nH][cH:2]1 → O=C(/C=C/O)O[CH2:1][CH:3]1C=C[CH2:2]N1 (addition): broken C1–H4; formed C1–C3, H4–C2; ΔE = 4.3 ± 0.8 kcal/mol, activation energy 70.6 ± 0.8 kcal/mol

CO[Si]1([CH3:1])CN1.C[C:3]1([C:4]#[NH+])C[BH2-:2]1 → CO[Si@@]1([CH2:1][C:4](=N)[C@@H:3](C)C[BH2:2])CN1 (two become one): broken C1–H5, B2–C3; formed C1–C4, H5–C3; ΔE = -25.5 ± 0.8 kcal/mol, activation energy 65.5 ± 0.9 kcal/mol